Isomers by computed energy, kJ/mol (electronic energies, gas phase; best shapes found; from a machine-learned potential)

| isomer | energy |
|---|---|
| CSC1C(=O)OC([O-])=C1S(C)=O | 0 |
| CSC(=O)/C=C(\C(=O)[O-])S(C)=O | 34 ± 4 |
| CSC1([O-])OC(=O)C=C1S(C)=O | 61 ± 4 |

| isomer | energy |
|---|---|
| ClC1CCON1 | 0 |
| ClC1CNOC1 | 8 ± 2 |
| ClNC1CCO1 | 33 ± 2 |
| C=CC(Cl)NO | 42 ± 2 |

| isomer | energy |
|---|---|
| CCN=C=C=C/C=C\N | 0 |
| [C-]#[N+][C@@H](C)[C@@H](C#C)CN | 20 ± 3 |
| CC/N=C1\NCC2C=C12 | 91 ± 3 |
| C/C=N\[C][C@@]12C[C@@H]1[C@H]2N | 160 ± 3 |
| C/C=N\[C]C1=CC1CN | 210 ± 3 |
| C/C=N\C1=C=CC1CN | 275 ± 9 |

| isomer | energy |
|---|---|
| CC(=O)C(O)(C=O)SSC=O | 0 |
| O=C1C=CO[C@@H](O)[C@]1(O)SS | 1 ± 3 |
| O=CCC(=O)C(O)(C=O)SS | 30 ± 3 |
| O=CC(O)(SS)C(=O)/C=C/O | 38 ± 3 |

| isomer | energy |
|---|---|
| S=C1NCCP(Cl)O1 | 0 |
| OP(Cl)CCN=C=S | 8 ± 2 |
| S=CN1CCP(Cl)O1 | 169 ± 2 |
| [O+]#P(Cl)CC/N=C\[S-] | 241 ± 9 |

| isomer | energy |
|---|---|
| Oc1ccccc1C(F)F | 0 |
| O=C1CC=CC=C1C(F)F | 81 ± 3 |
| O=C1C=CC=CC1C(F)F | 81 ± 3 |
| O=C=C/C=C\C=C\C(F)F | 185 ± 3 |
| OC1=C=CC=CC1C(F)F | 307 ± 3 |

| isomer | energy |
|---|---|
| C[C@H]1C[C@@H](C(=N)Cl)C1 | 0 |
| CC(CCl)CC=C=N | 41 ± 2 |
| C[C@H]1C[C@@H](/C=N\Cl)C1 | 118 ± 2 |

| isomer | energy |
|---|---|
| Oc1ccccc1OC(F)(F)F | 0 |
| O=C1CC=CC=C1OC(F)(F)F | 90 ± 4 |
| O=C1C=CC=CC1OC(F)(F)F | 101 ± 4 |
| O=C1C(OC(F)(F)F)=C[C@@H]2C[C@H]12 | 141 ± 4 |
| O=C=C/C=C\C=C\OC(F)(F)F | 185 ± 4 |

| isomer | energy |
|---|---|
| FC1C=C=C=CC2=C1B2 | 0 |
| C#CC#CC(F)C1=CB1 | 27 ± 3 |
| FC1C2=C1C#CC=CB2 | 50 ± 3 |
| C#CC1=CC1(F)C1=CB1 | 71 ± 3 |
| B=C/C=C(/F)C#CC#C | 80 ± 3 |
| BC#CC(F)C#CC#C | 81 ± 3 |
| F[C@@H]1C2=C=C=C[C@H]3B[C@@]231 | 263 ± 3 |

| isomer | energy |
|---|---|
| O=C1CC=CC=CN1 | 0 |
| NC1=CC=CCC1=O | 16 ± 2 |
| NC1C=CC=CC1=O | 55 ± 2 |
| [NH2+]=C1CC=CC=C1[O-] | 101 ± 2 |
| O=C1[C@@H]2C=CC[C@H]1N2 | 145 ± 3 |
| [O-]C1=C[C@@H]2C=C[C@H]1[NH2+]2 | 271 ± 2 |